Calculated reaction path (electronic energies, gas phase; machine-learned potential, ±2 kJ/mol)

BrC1NN2NN=C12 → N=NC1=NNC1Br (ring opening)

Reactant (Å):
Br 0.09 -1.26 -2.48
C -0.63 -0.53 -0.83
N -0.42 0.92 -0.65
N 0.74 0.70 0.27
N 0.33 0.75 1.68
N -0.04 -0.62 1.67
C 0.24 -0.63 0.39
H -1.65 -0.86 -0.76
H -0.04 1.37 -1.48
H 1.12 0.97 2.29

Transition state (Å), 34 kJ/mol above it:
Br 0.01 -1.38 -2.47
C -0.62 -0.48 -0.87
N -0.31 0.96 -0.83
N 0.71 0.78 0.14
N 0.23 0.67 1.93
N 0.12 -0.69 1.65
C 0.24 -0.52 0.36
H -1.67 -0.74 -0.76
H 0.05 1.40 -1.67
H 0.99 0.82 2.61

Product (Å), at -164 kJ/mol:
Br -0.07 -1.55 -2.06
C -0.76 -0.18 -0.89
N -0.43 1.21 -1.27
N 0.45 1.31 -0.11
N 0.73 0.12 2.41
N 0.43 -0.61 1.44
C 0.09 0.13 0.30
H -1.82 -0.38 -0.76
H 0.13 1.27 -2.12
H 1.02 -0.52 3.16

Bond lengths, start to saddle to product (Å; atoms in order): N4-N5 1.47, 1.86, 2.80


Cn1cccc1 → CC1C=CC=N1 ([1,5] shift of a group)

Reactant (Å):
N 0.37 -0.17 -0.19
C 0.23 -0.04 1.16
C -0.95 0.62 1.41
C -1.55 0.90 0.16
C -0.71 0.40 -0.81
C 1.44 -0.87 -0.86
H 0.98 -0.43 1.83
H -1.33 0.88 2.39
H -2.47 1.42 -0.02
H -0.79 0.40 -1.88
H 2.40 -0.57 -0.44
H 1.33 -1.95 -0.76
H 1.43 -0.61 -1.91

Transition state (Å), 257 kJ/mol above it:
N 0.73 -0.60 0.68
C 0.67 0.69 1.08
C -0.60 1.22 0.87
C -1.39 0.24 0.26
C -0.55 -0.87 0.13
C 0.86 -0.64 -1.22
H 1.54 1.17 1.49
H -0.92 2.22 1.13
H -2.42 0.31 -0.04
H -0.83 -1.89 -0.07
H 1.92 -0.86 -1.12
H 0.38 -1.36 -1.88
H 0.65 0.38 -1.48

Product (Å), at 35 kJ/mol:
N 1.11 -0.28 0.79
C 0.76 0.81 1.37
C -0.59 1.27 1.02
C -1.08 0.37 0.16
C -0.03 -0.69 -0.03
C 0.40 -0.89 -1.48
H 1.43 1.32 2.05
H -1.07 2.17 1.39
H -2.04 0.37 -0.32
H -0.39 -1.65 0.37
H 1.18 -1.64 -1.54
H -0.45 -1.21 -2.09
H 0.78 0.04 -1.89

Changing bonds at start, saddle and product (Å; atoms numbered as listed): N1-C6 1.44, 1.91, 2.46; C5-C6 2.50, 1.97, 1.52


CC1(Br)CCCO1 → Br.C=C1CCCO1 (loss of hydrogen bromide)

Reactant (Å):
C 1.92 0.14 0.91
C 0.52 -0.17 0.47
Br -0.35 -1.26 1.95
C -0.41 1.00 0.18
C -1.48 0.35 -0.71
C -0.78 -0.90 -1.27
O 0.54 -0.91 -0.69
H 2.47 -0.78 1.07
H 1.90 0.71 1.84
H 2.41 0.73 0.13
H -0.80 1.47 1.07
H 0.17 1.73 -0.39
H -2.34 0.07 -0.11
H -1.82 1.02 -1.50
H -1.30 -1.81 -0.98
H -0.65 -0.88 -2.34

Transition state (Å), 118 kJ/mol above it:
C 1.90 0.25 0.77
C 0.79 0.14 -0.07
Br -0.10 -1.01 2.86
C -0.41 1.02 -0.03
C -1.33 0.40 -1.07
C -0.85 -1.04 -1.09
O 0.57 -0.95 -0.73
H 2.72 -0.43 0.59
H 1.26 -0.22 1.72
H 2.17 1.26 1.07
H -0.79 0.91 1.00
H -0.16 2.07 -0.19
H -2.38 0.46 -0.79
H -1.20 0.86 -2.04
H -1.31 -1.65 -0.31
H -0.89 -1.54 -2.05

Product (Å), at 77 kJ/mol:
C 2.02 0.41 0.47
C 0.82 0.18 -0.06
Br 0.01 -1.25 3.12
C -0.41 1.04 -0.01
C -1.28 0.43 -1.12
C -0.85 -1.02 -1.05
O 0.55 -0.98 -0.72
H 2.82 -0.30 0.37
H 0.88 -0.65 2.15
H 2.21 1.35 0.97
H -0.90 0.92 0.96
H -0.18 2.09 -0.15
H -2.34 0.57 -0.95
H -1.01 0.86 -2.08
H -1.38 -1.57 -0.27
H -0.95 -1.56 -1.99

Changing bonds at start, saddle and product (Å; atoms numbered as listed): C1-H9 1.09, 1.24, 2.29; C2-Br3 2.03, 3.27, 3.58; Br3-H9 2.99, 1.94, 1.43